Calculated relative energies of isomers, kcal/mol (electronic energies, gas phase; best shapes found; from a machine-learned potential, ±0.8 kcal/mol)

isomer,energy
CS(=O)(=O)C1CCC=C1C#N,0.0
N=C1CS(=O)(=O)C2CCC=C12,5.8
CS(=O)(=O)[C@@]12CC[C@@H]1[C@@H]2C#N,29.4
C=S1(=O)OC2CCC1C2C#N,45.2
CS(=O)(O)=C1CCC=C1C#N,49.6
CS1(=O)=C2CCC(O1)C2C#N,58.7
C=C/C=C(/C#N)C=S(C)(=O)O,59.8

isomer,energy
CSC=C=CC#N,0.0
C=C=NC#CSC,35.2
C#CN=C=CSC,39.8